Isomers by computed energy, kJ/mol (electronic energies, gas phase; best shapes found; ±1.7 kJ/mol)

isomer,energy
C=C/C(C#CCC)=C/O,0
C=CC(=C=C=CC)CO,71
CC=C=C1/C(=C\O)C1C,132